[1,3] hydrogen shift, calculated barrier and reaction energy (gas phase, no zero-point energy; closed-shell steps only)

(barrier, reaction energy; kcal/mol)
OC1=C=NC(=S)CO1 → O=C1C=NC(=S)CO1: 13.7 ± 0.6, -59.5 ± 0.6
N[C@@H](O)[C@](F)([SiH3])C[C@H](N)S → N[C@@H](O)[C@](F)([SiH3])C[C@H]([NH3+])[S-]: 34.4 ± 0.7, +17.8 ± 0.7
NC(N)=C=CO → NC(N)=CC=O: 34.4 ± 0.4, -37.6 ± 0.4
C=C1CC=C=C(N)C1=O → C=C1CC=CC(=N)C1=O: 34.7 ± 0.6, -38.1 ± 0.6
O=C(S)ON1CC1S → OC(=S)ON1CC1S: 35.5 ± 0.6, +6.6 ± 0.6
CNC1(C(N)=S)CS1 → CNC1(C(=N)S)CS1: 40.0 ± 0.6, +10.7 ± 0.6
C[C@](S)(/C=C/N)[C@H](N)O → C[C@]([S-])(CC=[NH2+])[C@H](N)O: 47.5 ± 0.6, +32.5 ± 0.6
CC1CNC(=N)S1 → CC1CN=C(N)S1: 48.8 ± 0.5, -2.9 ± 0.5
CS(=O)(=O)C/C=[O+]/[B-](F)(F)F → CS(=O)(=[OH+])/C=C/O[B-](F)(F)F: 49.9 ± 0.8, +21.7 ± 0.8
N/N=C1/N=C(C=O)C=C=C1S → [NH2+]=NC1N=C(C=O)C=C=C1[S-]: 53.6 ± 0.9, +26.7 ± 0.8
N/C(O)=C/C(=S)C(F)=S → NC(=O)CC(=S)C(F)=S: 56.0 ± 0.6, +1.6 ± 0.6
CNOCN(C(O)=S)N(C)C → CNO[CH-]N(C(O)=S)[NH+](C)C: 56.6 ± 0.8, +55.5 ± 0.8
[N-]=[N+]=CC(=O)CC(F)(F)F → [N-]=[N+]=C=C(O)CC(F)(F)F: 57.2 ± 0.7, +22.0 ± 0.7
CS(=O)(=O)CC(=O)C=[N+]=[N-] → CS(=O)(=O)/C=C(/O)C=[N+]=[N-]: 58.5 ± 0.7, +13.8 ± 0.7
[N-]=[N+]=CC(=O)CC(F)(F)F → [N-]=[N+]=C/C(O)=C\C(F)(F)F: 61.0 ± 0.7, +15.3 ± 0.7
C[C@@H]1[C@@H](N)C(=S)[Si@@H]2C[C@H]12 → C[C@@H]1C(N)=C(S)[Si@@H]2C[C@H]12: 62.0 ± 0.7, -17.2 ± 0.6
C/C=C(\CSC)NC → CC/C(CSC)=N/C: 64.2 ± 0.6, -0.9 ± 0.6
C[SiH]([SiH3])/C=C/N → C[SiH]([SiH3])CC=N: 64.8 ± 0.4, -0.1 ± 0.4
CS(=O)(=O)C/C=[O+]/[B-](F)(F)F → C=S(=O)(O)C/C=[O+]/[B-](F)(F)F: 65.9 ± 0.8, +45.6 ± 0.8
C[C@H]1N(N)[C@@]1(S)CO → C[C-]1N([NH3+])C1(S)CO: 66.2 ± 0.6, +60.9 ± 0.6
C=CNC(NN)SCBr → C/C=N/C(NN)SCBr: 66.8 ± 0.6, -2.6 ± 0.6
C[C@H]([SiH2]N)C(=O)[C@](C)(N)O → C/C([SiH2]N)=C(/O)C(C)(N)O: 70.9 ± 0.7, +12.9 ± 0.7
O=C(F)CN1CC1P → O/C(F)=C/N1CC1P: 76.8 ± 0.6, +23.3 ± 0.6
C[C@H]1C[C@@H](C)[C@H](N)[C@H](O)C1 → C[C-]1C[C@H](C)C[C@@H](O)[C@H]1[NH3+]: 78.7 ± 0.7, +77.6 ± 0.7
C/C(N)=C/CCF → C=C([NH3+])[CH-]CCF: 79.5 ± 0.5, +62.3 ± 0.5